Calculated relative energies of isomers, kJ/mol (gas phase, no zero-point energy; best shapes found; from a machine-learned potential)

isomer,energy
N#CCC(=C=S)OCN,0
N#CCC1[C]SOCN1,74 ± 3
N#CCC#CSOCN,75 ± 3

isomer,energy
CSN(O)C(=S)C(O)CF,0
CSN(O)/C(S)=C(\O)CF,64 ± 3
CSN(O)[C@@]1(S)O[C@@H]1CF,130 ± 3

isomer,energy
C/C=C(F)/C=N\C(C)=O,0
CCC(F)=C=NC(C)=O,76 ± 3
C=C(O)N=C=C(F)CC,141 ± 3

isomer,energy
N=C1C#CCOC1,0
C1OCC23NC2=C13,123 ± 2
C1OC[C-]2C3=C1[NH+]32,388 ± 2

isomer,energy
CC1(C)NOCC1O,0
C=C(C)C(O)CON,66 ± 2
CC1(C)OC1CON,101 ± 2

isomer,energy
CC(C=O)P(=N)=C=S,0
C=CC1ONP=C1S,35 ± 2
C[C@@H]1[C@H]2ONP1C2=S,43 ± 2
C[C@@H]1[C@H]2ONP3S[C@]123,56 ± 2

isomer,energy
COC(C)(C)NC=O,0
CC1(C)NC(O)CO1,8 ± 2
CC(C)=NC(O)CO,38 ± 2
CC(C)(N)OCC=O,48 ± 2
C=C(C)NC(O)CO,58 ± 2

isomer,energy
CN1C(ON)=CCC/C1=N\S,0
C/N=C(\ON)C1CCC=NS1,4 ± 9
CN1C(ON)=CCCC1N=S,111 ± 9

isomer,energy
O=C=COC(=O)Br,0
O=C(Br)C1OC1=O,2 ± 2
O=C1O[C@@]2(Br)O[C@@H]12,106 ± 2

isomer,energy
C=CCP[SiH2]F,0
FC1C[SiH2]PC1,86 ± 2
FCC1CP[SiH2]1,163 ± 2
FCCCP=[SiH2],220 ± 2